Loss of hydrogen fluoride: 6 computed examples (electronic energies, gas phase; products apart; closed-shell steps only; ±0.6 kcal/mol)

reaction energy, barrier in kcal/mol
CCC1=C(O)NC(F)C1>>CCC1=C(O)N=CC1.F  8.7  43.2
CC1=C[C@H](S)N[C@@H]1F>>CC1=CC([S-])[NH+]=C1.F  28.8  23.2
C[C@](Cl)(CF)[C@@H](Cl)CF>>C=C(Cl)C(C)(Cl)CF.F  12.1  66.8
CC1([SiH2]F)CC1>>C[C@]12C[C@H]1[SiH2]2.F  75.8  83.8
C=C(Cl)N=C=C(F)CF>>C=C(Cl)N=C=C=CF.F  12.3  78.0
C[C@H]1OC[C@@H](F)O[C@@H]1F>>C[C@H]1OC=CO[C@@H]1F.F  14.8  61.0